Computed reactant, transition state and product (gas phase, no zero-point energy; ±0.6 kcal/mol)

CC(=S)C1(S)CCC1 → CC1(S)SC12CCC2

Reactant (Å):
C -2.09 1.08 -0.39
C -1.37 -0.23 -0.48
S -2.12 -1.64 -0.73
C 0.12 -0.16 -0.30
S 0.84 0.47 -1.86
C 0.70 0.70 0.86
C 1.78 -0.38 1.06
C 0.90 -1.36 0.26
H -1.56 1.84 -0.96
H -2.10 1.41 0.65
H -3.11 0.99 -0.74
H 0.50 -0.58 -2.61
H -0.00 0.73 1.69
H 1.01 1.71 0.62
H 2.70 -0.13 0.52
H 2.02 -0.65 2.08
H 0.25 -1.95 0.91
H 1.38 -2.03 -0.46

Transition state (Å), 33.3 kcal/mol above it:
C -2.13 0.97 -0.20
C -1.23 -0.14 -0.64
S -1.82 -1.56 -1.39
C 0.19 -0.13 -0.29
S 0.50 0.23 -2.05
C 0.83 0.86 0.71
C 1.91 -0.22 0.96
C 0.97 -1.28 0.35
H -1.57 1.90 -0.07
H -2.55 0.68 0.77
H -2.94 1.11 -0.90
H -0.43 -1.22 -2.14
H 0.19 0.99 1.58
H 1.14 1.82 0.33
H 2.79 -0.05 0.34
H 2.23 -0.36 1.99
H 0.36 -1.77 1.11
H 1.39 -2.02 -0.32

Product (Å), at 2.0 kcal/mol:
C -2.05 1.06 -0.43
C -1.08 -0.01 -0.86
S -1.94 -1.56 -1.15
C 0.26 -0.03 -0.26
S 0.25 0.48 -2.00
C 0.83 0.86 0.85
C 1.93 -0.21 1.07
C 1.08 -1.22 0.25
H -1.51 1.97 -0.18
H -2.61 0.73 0.45
H -2.76 1.28 -1.23
H -0.89 -2.21 -1.67
H 0.14 0.92 1.70
H 1.14 1.86 0.57
H 2.84 0.05 0.55
H 2.16 -0.48 2.09
H 0.46 -1.86 0.89
H 1.59 -1.82 -0.49

Bond lengths, start to saddle to product (Å; atoms in order): S5–H12 1.34, 1.72, 2.94; C2–S5 2.70, 2.26, 1.83; S3–H12 3.40, 1.62, 1.34